Isomers, calculated energies in eV (gas phase, no zero-point energy; best shapes found; ±0.02 eV)

CCC(C)/C(N)=N\S < CCC(C)C(=N)NS < CCC(C)/C(N)=[NH+]\[S-]
0.00, 0.09, 0.26

CC1SN=C(Cl)C1=O < O=C1CCSN=C1Cl < OC1=CCSN=C1Cl < O[C@]12C[C@H]1SN=C2Cl < OC1=C(Cl)N=S=CC1
0.00, 0.12, 0.41, 0.88, 1.23